[1,3] hydrogen shift: 10 computed examples (gas phase, electronic energies; closed-shell steps only; ±3 kJ/mol)

reaction energy in kJ/mol
C[C@@H]1[C@H](C)C(O)=NO[C@@H]1S → C[C@@H]1[C@H](C)C(=O)NO[C@@H]1S: -20
C=C/C(C)=N/C(N)=C=S → C=C/C(C)=N/C(=N)C=S: -51
C=COC(/C=C/C(N)=O)C(=O)O → C=COC(/C=C/C(=N)O)C(=O)O: 50
C=COC(/C=C/C=O)S(C)=O → C=CO/C(=C/C=C/[O-])[S+](C)O: 95
C=COC(C=C)S(C)=O → C=COC(C=C)[S+]([CH2-])O: 113
C=C(PC)C(CC)CC → CCC(CC)/C(C)=P\C: -16
C[C@@H]1CC[C@@H]2C(N)=N[C@H]12 → C[C@@H]1CC[C@@H]2C(=N)N[C@H]12: -4
C=C(O)N/C(=C/C)OCP → C/C=C(/N=C(/C)O)OCP: -61
C=COC(/C=C/S(C)(=O)=O)[N+](=O)[O-] → C=COC(/C=C/S(C)(=O)=O)=[N+](\[O-])O: 42
BCNC(C)CC(=C)N → BCNC(C)/C=C(/[CH2-])[NH3+]: 235